[1,3] hydrogen shift: 6 computed examples (electronic energies, gas phase; closed-shell steps only)

(barrier; eV)
CSNC(=S)Nc1ccco1>>CS/N=C(\[S-])[NH2+]c1ccco1  2.23 ± 0.03
CC#CNC(=S)NC(=O)OC>>CC#CNC(=S)/N=C(/O)OC  2.37 ± 0.03
C=C(Cl)C(=C)C1=COCC1=S>>C=C(Cl)C(=C)c1cocc1S  2.54 ± 0.03
Cc1ccc(NC(=S)NF)cc1>>Cc1ccc(/N=C(/S)NF)cc1  1.83 ± 0.04
NC(=S)NCO>>N=C(S)NCO  1.85 ± 0.02
CNC(=S)NC(=O)OC>>CN/C(S)=N\C(=O)OC  1.59 ± 0.03